[4+2] cycloaddition, calculated reaction energy (electronic energies, gas phase; relative to separate molecules; closed-shell steps only; from a machine-learned potential, ±0.7 kcal/mol)

(reaction energy; kcal/mol)
C=CC(=C)C.O=CC1=CC(=O)OC1=O | CC1=CC[C@]2(C=O)C(=O)OC(=O)[C@@H]2C1 | -46
C#CCC1=CC(=O)OC1=O.C1=CCC=C1 | C#CC[C@]12C(=O)OC(=O)[C@H]1[C@H]1C=C[C@@H]2C1 | -29
C=C/C=C/OC.O=C1C=C(Cl)C(=O)O1 | CO[C@H]1C=CC[C@@]2(Cl)C(=O)OC(=O)[C@@H]12 | -39
C=C=C1CC1O.S=C1CNC1=S | C=C1SC2=C(CN2)S[C@]12C[C@@H]2O | -44
C#CC1=CC(=O)OC1=O.C=CC(=C)OC | C#CC1=CC2(CC(OC)=CCO2)OC1=O | -18
O=C1C=C(S)C(=O)O1.c1ccoc1 | O=C1O[C@]2(C=C1S)O[C@H]1C=C[C@@H]2O1 | +14
C#CC1=CC(=O)OC1=O.C=CC(=C)OC | C#CC1=C2OC(=O)[C@H]1C[C@](C=C)(OC)O2 | +47
C#N.CC(=O)C1=CC(=O)OC1=O | CC(=O)C1=C2OC=NC1C(=O)O2 | +60
CCC1=CC(=O)OC1=O.c1ccoc1 | CC[C@]12C=C(OC1=O)O[C@H]1OC=C[C@H]12 | +60
C#N.NC(=O)C1=CC(=O)OC1=O | NC(=O)C12C=C(OC=N1)OC2=O | +67